Hydrogen shift, carried by another molecule, calculated barrier and reaction energy (gas phase, no zero-point energy; relative to the pair in contact; products in contact; closed-shell steps only; ±0.7 kcal/mol)

(barrier, reaction energy; kcal/mol)
CP(C)/C=C/[N+](=O)[O-].[Cl-] | CP(C)/C=[C-]/[N+](=O)O.[Cl-] | 38.3 | 28.1
CC(C)(C)/C=C/[N+](=O)[O-].[Cl-] | CC(C)(C)/C=[C-]/[N+](=O)O.[Cl-] | 39.9 | 27.3
COC(=O)/C=C/[N+](=O)[O-].[Br-] | COC(=O)/C=[C-]/[N+](=O)O.[Br-] | 40.3 | 28.5
O=[N+]([O-])/C=C/c1ccc(F)cc1.[Br-] | O=[N+](O)/[C-]=C/c1ccc(F)cc1.[Br-] | 47.9 | 31.8
NC/C=C/[N+](=O)[O-].[Br-] | NC/C=[C-]/[N+](=O)O.[Br-] | 50.7 | 30.7
O=N[O-].O=[N+]([O-])/C=C/O | O=NO.[O-][N+]([O-])=C=CO | 83.9 | 39.9